Calculated reactions, lowest barriers found (gas phase, no zero-point energy; relative to separate molecules; products apart, ions in contact; closed-shell steps only; machine-learned potential)

**OC(Cl)N1CCSC1**

| product | barrier (kcal/mol) | reaction energy (kcal/mol) | kind |
|---|---|---|---|
| Cl.O=CN1CCSC1 | 8 ± 1 | -3 ± 1 | loss of hydrogen chloride |
| C1CSCN1.O=CCl | 38 ± 1 | 11 ± 1 |  |
| C=CN(CS)C(O)Cl | 81 ± 2 | 15 ± 1 |  |
| OC(Cl)[NH+]1C[CH-]SC1 | 82 ± 1 | 76 ± 1 | hydrogen shift |
| OCCSC/N=C/Cl | 86 ± 1 | 16 ± 1 |  |

**CC(=N)CCC(C)C**

| product | barrier (kcal/mol) | reaction energy (kcal/mol) | kind |
|---|---|---|---|
| C=C(N)CCC(C)C | 67 ± 1 | 4 ± 1 | [1,3] hydrogen shift |
| C/C(N)=C/CC(C)C | 70 ± 1 | 2 ± 1 | [1,3] hydrogen shift |
| C.CC(C)CCC#N | 99 ± 1 | 3 ± 1 | loss of methane |
| CC#N.CCC(C)C | 101 ± 1 | 5 ± 1 |  |
| C=C=N.CCC(C)C | 105 ± 1 | 33 ± 1 |  |

**C[C@@]12NC[C@]1(CF)N2**

| product | barrier (kcal/mol) | reaction energy (kcal/mol) | kind |
|---|---|---|---|
| CC1=[NH+][C-](CF)CN1 | 32 ± 1 | 0 ± 1 | ring opening |
| C=C1NCC1(N)CF | 47 ± 1 | -14 ± 1 |  |
| CC1=NC1(CN)CF | 51 ± 1 | -7 ± 1 |  |
| CC1=NCC1(N)CF | 62 ± 1 | -19 ± 1 |  |

**CC1CCC(O)=C(O)S1**

| product | barrier (kcal/mol) | reaction energy (kcal/mol) | kind |
|---|---|---|---|
| CC1CCC(O)=C([O-])[SH+]1 | 55 ± 1 | 39 ± 1 | [1,3] hydrogen shift |
| CC(S)CCC(O)=C=O | 55 ± 1 | 27 ± 1 |  |
| C/C=C/CC(O)C(O)=S | 66 ± 1 | 10 ± 1 |  |
| C[C@@H]1CCC(=O)[C@H](O)S1 | 70 ± 1 | -9 ± 1 |  |

**COC(N)CP(C)N**

| product | barrier (kcal/mol) | reaction energy (kcal/mol) | kind |
|---|---|---|---|
| CO.CP(N)CC=N | 53 ± 1 | 17 ± 1 | loss of methanol |
| CO.CP(N)/C=C/N | 59 ± 1 | 16 ± 1 | loss of methanol |
| COC(N)/C=P/C.N | 61 ± 1 | 32 ± 1 | loss of ammonia |
| COC=N.CP(C)N | 83 ± 1 | 10 ± 1 |  |
| COC(C)N.CP=N | 86 ± 1 | 30 ± 1 |  |
| CC(N)OCP(C)N | 99 ± 1 | 0 ± 1 |  |

**CC([SiH3])C1(C)CCC1**

| product | barrier (kcal/mol) | reaction energy (kcal/mol) | kind |
|---|---|---|---|
| C=C.C=C(C)C(C)[SiH3] | 67 ± 2 | 20 ± 1 | retro-[2+2] cycloaddition |
| C=C(CCC)C(C)[SiH3] | 98 ± 1 | -5 ± 1 |  |
| CC1=CCC1.CC[SiH3] | 109 ± 1 | 25 ± 1 |  |
| C=C1CCC1.CC[SiH3] | 110 ± 1 | 25 ± 1 |  |

**C=C(O)CC=C=O**

| product | barrier (kcal/mol) | reaction energy (kcal/mol) | kind |
|---|---|---|---|
| O=C1C[C@@]2(O)C[C@@H]12 | 26 ± 1 | 9 ± 1 |  |
| C=C1CCC(=O)O1 | 46 ± 1 | -30 ± 1 |  |
| O=C1CCC(=O)C1 | 48 ± 1 | -31 ± 1 |  |
| C=C1CC=C(O)O1 | 50 ± 1 | -6 ± 1 |  |
| O=C1C=C(O)CC1 | 54 ± 1 | -31 ± 1 |  |
| C#COCC(=C)O | 62 ± 1 | 42 ± 1 | [3,3] sigmatropic shift |

**C[C@@H]1NO[C@@H]1S.SC[Si]1(Cl)CO1**

| product | barrier (kcal/mol) | reaction energy (kcal/mol) | kind |
|---|---|---|---|
| C[C@H]1[C@@H](S)ON1C[Si@@](O)(Cl)CS | 29 ± 1 | -60 ± 1 |  |

**C[C@@]1(C(=O)Cl)C[C@@H]1N**

| product | barrier (kcal/mol) | reaction energy (kcal/mol) | kind |
|---|---|---|---|
| C/C(CC=N)=C(/O)Cl | 17 ± 1 | 6 ± 1 |  |

**COC(C)([O-])OO**

| product | barrier (kcal/mol) | reaction energy (kcal/mol) | kind |
|---|---|---|---|
| COOC(C)([O-])O | 32 ± 1 | 4 ± 1 |  |
| COC([O-])(O)OC | 37 ± 1 | -50 ± 1 |  |
| CC(=O)[O-].COO | 60 ± 1 | -22 ± 1 |  |

**CC[C@@]1(C#CCl)CN[C@H](Br)O1**

| product | barrier (kcal/mol) | reaction energy (kcal/mol) | kind |
|---|---|---|---|
| Br.CCC1(C#CCl)CN=CO1 | 11 ± 1 | 9 ± 1 | loss of hydrogen bromide |
| CCC(O)(C#CCl)C/N=C\Br | 66 ± 1 | 7 ± 1 |  |

**N#C[C@@]1(Cl)B[C@H]2NN21**

| product | barrier (kcal/mol) | reaction energy (kcal/mol) | kind |
|---|---|---|---|
| N#CC1(Cl)[BH-]2C=[NH+]N21 | 7 ± 1 | -10 ± 1 | [1,2] shift of a group |
| N=C=C(Cl)BC1N=N1 | 21 ± 1 | -11 ± 1 |  |
| ClC1=C=NBC2NN12 | 24 ± 1 | 10 ± 1 | [1,3] shift of a group |
| N#CC(Cl)BC1N=N1 | 27 ± 1 | -24 ± 1 |  |
| N#CC1(Cl)BN1C=N | 27 ± 1 | -52 ± 1 |  |